Isomers by computed energy, kcal/mol (gas phase, electronic energies; best shapes found; ±0.4 kcal/mol)

CC(CS)=S=O < C=C(C)SOS < C[C-](C)[S+]1OS1 < C=C(C)[SH+]O[S-]
0.0, 25.5, 43.1, 64.4